[R]C(C)(OC)OC: computed barriers against R (gas phase, electronic energies; products apart; closed-shell steps only; lowest routes found; ±0.5 kcal/mol)

R = phenoxy: COC(C)(OC)Oc1ccccc1 → CC(=O)Oc1ccccc1.COC

R,barrier / kcal/mol,reaction energy / kcal/mol
phenoxy,74,0
acetoxy,71,6
methyl,78,9
carboxy,75,8
fluoromethyl,79,10
hydroxymethyl,78,8
formyl,75,10
hydroxy,72,-2
carboxymethyl,75,6
vinyl,77,7
2-furyl,76,6
chloro,69,6
ethyl,77,8